Isomers, calculated energies in kcal/mol (gas phase, no zero-point energy; best shapes found; machine-learned potential)

CC(=O)CS  0.0
CC1(O)CS1  9.2 ± 0.3
C/C(O)=C\S  9.4 ± 0.3
C=C(O)CS  10.4 ± 0.3
CC1(S)CO1  25.3 ± 0.3
CC(C)=[O+][S-]  41.1 ± 0.4

COCCC(=O)CC(F)F  0.0
COC/C=C(\O)CC(F)F  6.7 ± 0.7
COCC/C(O)=C\C(F)F  9.1 ± 0.7
COCC/C(O)=C/C(F)F  10.5 ± 0.7

CC[C@@H]1CC[C@H](O)OC1=N  0.0
CC[C@H]1C=NO[C@@H](O)CC1  44.2 ± 0.7
CCC(/C=N\O)CCC=O  45.8 ± 0.7
CCC(/C=N\O)C/C=C/O  54.2 ± 0.7
CCC(CCC=O)CN=O  62.2 ± 0.7
CCC(C/C=C\O)CN=O  69.6 ± 0.7

C#CC/C(C)=C(/C)C#N  0.0
C#CN=C=C(C)C(=C)C  35.1 ± 0.6
C#C/N=C1\CC1=C(C)C  52.0 ± 0.6
CC1=C2N=C=CCC12C  70.7 ± 0.7

CC(O)CC(=O)Cl  0.0
CC(O)(Cl)CC=O  6.2 ± 0.5
O[C@@H]1C[C@](O)(Cl)C1  22.6 ± 0.5

CCC1CC=C(C)N1  0.0
C/C=C1\CC(CC)N1  20.9 ± 0.6
CC#CCC(N)CC  26.1 ± 0.6

NCCC(=O)Cc1cccs1  0.0
NC/C=C(\O)Cc1cccs1  5.5 ± 0.8
NCC/C(O)=C\c1cccs1  8.8 ± 0.8
O=C1CCN[C@H]2C=CS[C@@H]2C1  8.9 ± 0.8
NCCC(=O)/C=C1\C=CCS1  10.2 ± 0.8
OC1(Cc2cccs2)CCN1  13.5 ± 0.8
C=C(Cc1cccs1)OCN  14.4 ± 0.8
NCCC1=C[C@H]2SC=C[C@H]2O1  18.9 ± 0.8
NC[C@H]1C(=O)C[C@]12C=CCS2  23.4 ± 0.8

C[SiH2]OC1=C(C)OCC1O  0.0
C=C1OC[C@H](O)[C@@H]1O[SiH2]C  1.8 ± 0.7
C=C[C@]1(O[SiH2]C)OC[C@@H]1O  17.2 ± 0.7
C=C=C(O[SiH2]C)C(O)CO  27.1 ± 0.7

CC1=C(C)C(C)(C)CC1N  0.0
C=C1[C@@H](N)CC(C)(C)[C@@H]1C  5.6 ± 0.7
CC1(C)C[C@H](N)[C@H]2C[C@]21C  16.0 ± 0.7
C=C(C)C[C@H](N)[C@H]1C[C@@H]1C  28.9 ± 0.7

CCNC(SC)C(C)=S  0.0
CS[C@H]1N[C@H](C)[C@@]1(C)S  2.5 ± 0.6
CS/C=N/C(C)[C-](C)[SH2+]  59.3 ± 0.6